Computed reactant, transition state and product (gas phase, electronic energies; machine-learned potential, ±2 kJ/mol)

CC(C#CN=O)ON → CC=C=CN=O.N=O

Reactant (Å):
C 0.1 -1.6 1.2
C -0.4 -0.6 0.2
C 0.6 0.1 -0.5
C 1.5 0.8 -1.1
N 2.5 1.3 -1.8
O 2.5 2.5 -1.9
O -1.2 0.3 1.0
N -1.9 1.3 0.1
H 0.7 -1.0 2.0
H 0.8 -2.3 0.7
H -0.7 -2.1 1.7
H -1.0 -1.1 -0.5
H -1.2 1.8 -0.4
H -2.4 0.7 -0.6

Transition state (Å), 160 kJ/mol above it:
C 0.2 -1.7 1.4
C -0.1 -1.1 0.0
C 0.7 -0.3 -0.6
C 0.8 1.0 -1.0
N 1.8 1.7 -1.7
O 1.5 2.8 -2.0
O -1.5 0.4 0.6
N -1.4 1.5 0.0
H 0.8 -1.0 2.0
H 0.6 -2.7 1.3
H -0.8 -1.8 1.9
H -0.8 -1.7 -0.6
H -0.2 1.7 -0.3
H -1.9 1.4 -0.9

Product (Å), at 37 kJ/mol:
C 0.4 -1.8 1.1
C 0.1 -1.3 -0.3
C 0.4 -0.1 -0.7
C 0.8 1.1 -1.1
N 2.1 1.3 -1.7
O 2.2 2.5 -2.0
O -2.1 0.7 1.5
N -2.1 1.6 0.8
H 0.9 -1.0 1.6
H 1.0 -2.7 1.0
H -0.5 -2.1 1.5
H -0.4 -1.9 -1.0
H 0.1 2.0 -1.0
H -3.1 1.9 0.7

Changing bonds at start, saddle and product (Å; atoms numbered as listed): C2–O7 1.42, 2.13, 3.48; N8–H13 1.02, 1.23, 2.89; C4–H13 2.94, 1.38, 1.08